Calculated reaction energies (gas phase, no zero-point energy; products apart; closed-shell steps only; from a machine-learned potential, ±2 kJ/mol)

Start: C/C(=N\CF)C(C)F
  C=NC(=C)C(C)F.F   energy change 67 kJ/mol  (loss of hydrogen fluoride)
  C=N[C@](C)(F)[C@H](C)F   energy change -14 kJ/mol  ([1,3] shift of a group)
  C/C(F)=C(/C)NCF   energy change 4 kJ/mol  ([1,3] hydrogen shift)
  C/C=C(C)/N=C\F.F   energy change 38 kJ/mol  (loss of hydrogen fluoride)